Loss of methane, calculated (gas phase, no zero-point energy; closed-shell steps only; from a machine-learned potential)

(barrier; kcal/mol)
- C/C(O)=C/C(C)O → C.CC(=O)/C=C/O: 61.5 ± 0.3
- C/C(O)=C(/C)NCF → C.CC([O-])=C=[NH+]CF: 76.5 ± 0.6
- CP(C)CC(=O)CO → C.CP1CC(=O)CO1: 79.5 ± 0.6
- CC(=O)C(O)C(=O)CO → C.O=C1COC(=O)C1O: 79.7 ± 0.4
- CBC(C)(C)CO → C.C=C(BC)CO: 81.0 ± 2.1
- CCC[Si@H](C)[C@@](C)(S)ON → C.CCC[SiH](C)C(=S)ON: 81.5 ± 2.1
- CC(=O)C(O)[Si](C)(C)C → C.CC(=O)C(O)=[Si](C)C: 83.1 ± 0.7
- CC(=O)NCC(=O)C(O)B(O)O → C.O=C=NCC(=O)C(O)B(O)O: 88.7 ± 0.8
- C[C@H](N)[C@@H](C=N)/C=C\N → C.N=CC(C=N)/C=C\N: 89.4 ± 2.1
- CC(=O)NCC(=O)C(O)c1cccs1 → C.O=C=NCC(=O)C(O)c1cccs1: 89.6 ± 1.0
- CC(=O)NC(O)C(=O)CS → C.O=C=NC(O)C(=O)CS: 90.4 ± 0.7
- CC(=O)NCC(=O)C(O)C(C)C → C.CC(C)C(O)C(=O)CN=C=O: 90.6 ± 0.8
- C=C(C)/C(C)=C/C(C)O → C.C=C(C)/C(C)=C/C=O: 90.6 ± 0.4
- CC(=O)C(O)[Si](C)(C)C → C.C=[Si](C)C(O)C(C)=O: 92.9 ± 0.6
- CC1CCNC[Si]1(C)C → C.CC1=[Si](C)CNCC1: 97.1 ± 0.6
- C/C=C(\Cl)C(C)=N → C.C/C=C(\Cl)C#N: 102.5 ± 0.5
- C#CN(C#CNC)C(C)N → C.C#CN(C#CNC)C=N: 112.5 ± 0.7